Easiest reactions found, calculated (electronic energies, gas phase; products apart; closed-shell steps only)

product, barrier, reaction energy (kcal/mol)

CP(C)CC(O)(O)C#N
CP(C)CC(=O)O.[C-]#[NH+]	48.5 ± 0.7	13.9 ± 0.7
CP(C)CC(=O)C#N.O	49.0 ± 0.6	10.3 ± 0.6  (loss of water)
C#N.CP(C)CC(=O)O	49.5 ± 0.6	-1.4 ± 0.6  (loss of hydrogen cyanide)
CP(C)/C=C(\O)C#N.O	73.5 ± 0.6	13.6 ± 0.6  (loss of water)
CP(C)C.N#CC(=O)O	87.3 ± 0.6	6.2 ± 0.6

CS[C@](O)(C#N)C[C@H]1CO1
CSC(CO)CC(=O)C#N	57.0 ± 0.7	-17.6 ± 0.7
CSC(O)(C#N)/C=C/CO	64.4 ± 0.7	-6.9 ± 0.7
CSC(O)(C#N)CC(C)=O	65.9 ± 2.1	-28.6 ± 0.7
CSC(O)(C#N)CCC=O	66.1 ± 2.1	-23.2 ± 0.7
CC1CO1.CSC(=O)C#N	94.9 ± 0.7	10.3 ± 0.7

CP(C)CC(N)(O)C#N
C#N.CP(C)CC(N)=O	38.4 ± 0.6	-1.5 ± 0.6  (loss of hydrogen cyanide)
CP(C)CC(=O)C#N.N	38.9 ± 0.6	11.3 ± 0.6  (loss of ammonia)
CP(C)CC(=N)C#N.O	59.0 ± 0.6	11.9 ± 0.6  (loss of water)
CP(C)/C=C(\N)C#N.O	62.7 ± 0.6	9.6 ± 0.6  (loss of water)
CP(C)/C=C(\O)C#N.N	64.2 ± 0.6	14.6 ± 0.6  (loss of ammonia)
CP(C)C.N#CC(N)=O	79.0 ± 0.6	2.4 ± 0.6

N#CC(O)(CO)Cc1cccs1
C=C1SC=CC1N=C=C(O)CO	66.8 ± 0.8	56.7 ± 0.8  ([3,3] sigmatropic shift)
N#C/C(=C/c1cccs1)CO.O	70.8 ± 0.8	10.2 ± 0.8  (loss of water)
N#C[C@]1(CO)C[C@@H]2SC=C[C@H]2O1	73.8 ± 0.8	25.1 ± 0.8
Cc1cccs1.N#CC(=O)CO	93.3 ± 0.8	18.4 ± 0.8
C=O.N#CC(O)Cc1cccs1	100.3 ± 0.8	22.5 ± 0.8  (loss of formaldehyde)